Computed reactions, easiest found (gas phase, electronic energies; products apart; closed-shell steps only; from a machine-learned potential)

Start: CN1CC1C(=N)OC(=O)N=O
  CN1CC1C#N.O=NC(=O)O   ΔE 15 ± 9 kJ/mol   activation energy 90 ± 9 kJ/mol
  C=NC/C=C(\N)OC(=O)N=O   ΔE -37 ± 9 kJ/mol   activation energy 149 ± 9 kJ/mol
  C[NH+]1C/C1=C(\[NH-])OC(=O)N=O   ΔE 150 ± 9 kJ/mol   activation energy 274 ± 9 kJ/mol  ([1,2] hydrogen shift)

Start: C=CC(N)(C#N)OC(=N)CS
  C=CC(=N)C#N.N=C(O)CS   ΔE 32 ± 3 kJ/mol   activation energy 175 ± 3 kJ/mol
  C=CC1(N)OC(CS)=NC1=N   ΔE -47 ± 3 kJ/mol   activation energy 272 ± 3 kJ/mol
  C[C@H]1N[C@@]1(C#N)OC(=N)CS   ΔE 49 ± 3 kJ/mol   activation energy 339 ± 3 kJ/mol

Start: C=C1SC(C)(C)CCC1C
  CC(=S)C(C)CC=C(C)C   ΔE 65 ± 3 kJ/mol   activation energy 256 ± 3 kJ/mol
  C=C(S)C(C)CC=C(C)C   ΔE 88 ± 3 kJ/mol   activation energy 293 ± 3 kJ/mol
  C=C(C)CCC(C)C(=C)S   ΔE 93 ± 3 kJ/mol   activation energy 314 ± 3 kJ/mol

Start: C/N=N\C(=C=CN)ON
  C=N/N=C(\C=C\N)ON   ΔE -189 ± 3 kJ/mol   activation energy 80 ± 3 kJ/mol  ([1,5] hydrogen shift)